Isomers, calculated energies in kcal/mol (gas phase, no zero-point energy; best shapes found; from a machine-learned potential, ±0.6 kcal/mol)

C=C(C)/C(C#CC)=C(\C)S < C=C=C=C(C(=C)C)C(C)S < C=CC1=C(C(=C)C)C1(C)S < CC1=C(C(C)S)C#CCC1
0.0, 12.4, 15.4, 31.9

C[C@@H]1C[C@H]1NC=O < C=CC(C)OC=N < C/C=C/COC=N < C[C@@H]1C[C@H]1/N=C/O
0.0, 8.8, 9.2, 10.5